Ring closure (ring of 4): 6 computed examples (gas phase, no zero-point energy; closed-shell steps only; ±2 kJ/mol)

reaction energy, barrier in kJ/mol
C=C1COC/C1=C(\C)O | CC1(O)CC2=C1COC2 | 99 | 280
C=C(C)C(=C=O)CSC | CSCC1=C(C)CC1=O | -17 | 115
FC(=C=S)/C=C1\CS1 | FC1=CC2(CS2)C1=S | -48 | 90
C/C=C(\C)C1=CCCC1OC | CO[C@@H]1CC[C@@H]2C1=C(C)[C@H]2C | 81 | 204
C/C(=C/C=S)CO | CC1(CO)C=CS1 | 12 | 123
C=C(C=O)NP | PNC1=COC1 | 159 | 278